Calculated reactions (gas phase, no zero-point energy; relative to separate molecules; from a machine-learned potential, ±0.8 kcal/mol)

{"reactant": "C#N.CC(=O)OCCC(=O)O", "reactions_kcal_mol": [{"product": "CC(=O)OCCC(=O)OC=N", "barrier": 23.0, "type": "addition"}, {"product": "CC(=O)OC/C=C(\\O)OC=N", "barrier": 46.4, "type": "addition"}, {"product": "C=C(OC=N)OCCC(=O)O", "barrier": 46.8, "type": "addition"}, {"product": "CC(=O)OCCC(O)(O)C#N", "barrier": 55.6, "type": "addition"}, {"product": "CC(=O)OCCC(=O)C#N.O", "barrier": 59.0}]}


{"reactant": "C#N.CSCOC(C)=O", "reactions_kcal_mol": [{"product": "C=C(OC=N)OCSC", "barrier": 48.2, "type": "addition"}]}


{"reactant": "COC(=O)CC=O.F", "reactions_kcal_mol": [{"product": "COC(O)(F)CC=O", "barrier": 30.8, "type": "addition"}, {"product": "COC(=O)CC(O)F", "barrier": 34.8, "type": "addition"}, {"product": "CO.O=CCC(=O)F", "barrier": 38.3}]}